Computed reactions, easiest found (gas phase, no zero-point energy; reactants and products apart; closed-shell steps only)

# F/C=C1\OC1F.OC1NCCO1

| product | barrier (kJ/mol) | reaction energy (kJ/mol) | kind |
|---|---|---|---|
| OC1OCC[NH+]1C(F)[C-]1OC1F | 165 ± 4 | +82 ± 4 | addition |

# C=C(CO)ON[C@H]1OC[C@H]1Cl

| product | barrier (kJ/mol) | reaction energy (kJ/mol) | kind |
|---|---|---|---|
| CC(=O)CO.N=C1OCC1Cl | 118 ± 4 | -196 ± 3 |  |
| C=C(CO)ON/C=C\Cl.C=O | 194 ± 3 | +54 ± 3 | retro-[2+2] cycloaddition |

# CC[C@H]1OCN(C)N[C@@H]1C

| product | barrier (kJ/mol) | reaction energy (kJ/mol) | kind |
|---|---|---|---|
| CCC1OC[NH+](C)N[C-]1C | 317 ± 3 | +306 ± 3 | hydrogen shift |
| C/C=C/C(C)NN(C)CO | 335 ± 3 | +53 ± 3 |  |
| C.CCC1C=NN(C)CO1 | 388 ± 9 | +49 ± 3 | loss of methane |

# C=[N+]=[N-].CS(=O)(=O)CC(=O)OO

| product | barrier (kJ/mol) | reaction energy (kJ/mol) | kind |
|---|---|---|---|
| CS(=O)(=O)CC1(OO)CN=NO1 | 92 ± 4 | -1 ± 4 | [3+2] cycloaddition |
| CS(=O)(=O)CC1(OO)N=NCO1 | 112 ± 4 | -51 ± 4 | [3+2] cycloaddition |
| C=NN(OO)C(=O)CS(C)(=O)=O | 206 ± 4 | +60 ± 4 |  |
| C=O.CS(=O)CC(=O)OO.N#N | 230 ± 4 | -151 ± 4 | loss of formaldehyde |

# C=[O+][O-].O=C(Cc1ccncc1)OO

| product | barrier (kJ/mol) | reaction energy (kJ/mol) | kind |
|---|---|---|---|
| OOC1(Cc2ccncc2)OCOO1 | -7 ± 4 | -178 ± 4 | [3+2] cycloaddition |
| O=C(CC1=CC=N[C@H]2COO[C@@H]12)OO | 20 ± 4 | -149 ± 4 | [3+2] cycloaddition |
| OC1(Cc2ccncc2)OOCOO1 | 34 ± 4 | -200 ± 4 |  |

# CCC(=O)OO

| product | barrier (kJ/mol) | reaction energy (kJ/mol) | kind |
|---|---|---|---|
| C/C=C(/O)OO | 324 ± 1 | +118 ± 1 | [1,3] hydrogen shift |
| CC=C=O.OO | 327 ± 1 | +179 ± 1 |  |

# C=C=C(C(C)C)P(C)O

| product | barrier (kJ/mol) | reaction energy (kJ/mol) | kind |
|---|---|---|---|
| CC#CC(C)C.CP=O | 101 ± 3 | +90 ± 3 |  |
| C=CC.CC#CP(C)O | 246 ± 3 | +94 ± 3 | loss of propene |
| C=C=CC(C)C.CP=O | 261 ± 3 | +103 ± 3 |  |
| C#C/C(=P/C)C(C)C.O | 276 ± 3 | +145 ± 3 | loss of water |

# CC(C)(CCO)SCO

| product | barrier (kJ/mol) | reaction energy (kJ/mol) | kind |
|---|---|---|---|
| C=O.CC(C)(S)CCO | 219 ± 3 | +69 ± 3 | loss of formaldehyde |
| C=C(C)CCO.OCS | 289 ± 3 | +86 ± 3 |  |
| C=CC(C)(C)SCO.O | 289 ± 3 | +47 ± 3 | loss of water |
| CC(C)CCO.OC=S | 302 ± 9 | +32 ± 3 |  |
| CC(C)C(CO)SCO | 354 ± 3 | +3 ± 3 |  |
| CC(C)(CCO)SC=O.[H][H] | 399 ± 3 | +74 ± 3 | loss of hydrogen |